Calculated barriers for different R in [R]COCOC with silane (electronic energies, gas phase; reactants and products apart; closed-shell steps only; lowest routes found; ±0.6 kcal/mol)

R = cyano: COCOCC#N.[SiH4] → CC#N.COCO[SiH3]

| R | barrier (kcal/mol) | reaction energy (kcal/mol) |
|---|---|---|
| amino | 53.2 | -31.0 |
| allyl | 68.3 | -40.0 |
| H | 68.9 | -42.3 |
| cyclobutyl | 70.2 | -39.9 |
| carbamoyl | 70.6 | -39.8 |
| cyano | 72.8 | -43.0 |
| cyanomethyl | 73.5 | -38.0 |
| bromo | 74.5 | -37.6 |